Computed reactions, easiest found (electronic energies, gas phase; machine-learned potential)

reaction, barrier, reaction energy (kcal/mol)
CCC1=CO[C@@H]2O[C@@H]2CC1>>CCC1=COCC(=O)CC1  50 ± 1  -22 ± 1
CCC1=CO[C@@H]2O[C@@H]2CC1>>CCC1=COC(O)C=CC1  64 ± 1  -12 ± 1
CCC1=CO[C@@H]2O[C@@H]2CC1>>CCC1=COC(=O)CCC1  64 ± 2  -37 ± 1